Lowest calculated barriers found (electronic energies, gas phase; reactants and products apart; closed-shell steps only; machine-learned potential)

reaction, barrier, reaction energy (kcal/mol)
C=C/C=C/c1ccc(C(F)(F)F)cc1.NN>>C=CCC(NN)c1ccc(C(F)(F)F)cc1  54.7 ± 1.1  -14.0 ± 1.1
C=C/C=C\C1CO1.NN>>C/C=C\[C@H](NN)[C@@H]1CO1  36.8 ± 0.7  -18.1 ± 0.6
C=C/C=C\C1CO1.NN>>NNC/C=C\CC1CO1  41.2 ± 0.7  -16.9 ± 0.6
C=C/C=C\C1CO1.NN>>C=C[C@H](C[C@@H]1CO1)NN  59.3 ± 0.6  -18.6 ± 0.6
C=C/C=C/c1ccccc1.NN>>CC(/C=C/c1ccccc1)NN  53.0 ± 0.8  -18.6 ± 0.8
C=C/C=C/c1ccccc1.NN>>NNC/C=C/Cc1ccccc1  63.1 ± 0.8  -13.0 ± 0.8
C=C/C=C/c1ccccc1.NN>>C=C/C=C/C1=CC(NN)CC=C1  67.7 ± 0.8  13.7 ± 0.8
C=CC=C.[N-]=[N+]=N>>C=CC1CN=NN1  21.6 ± 0.5  -21.4 ± 0.5
C=CC=C.[N-]=[N+]=N>>C=CC1CNN=N1  21.9 ± 0.5  -20.4 ± 0.5
C=CC=C.[N-]=[N+]=N>>C=CCCN=[N+]=[N-]  29.2 ± 0.5  -14.8 ± 0.5
C=C/C=C/c1ccc(N)cc1.[N-]=[N+]=N>>Nc1ccc(/C=C/C2CNN=N2)cc1  22.4 ± 1.0  -19.9 ± 1.0
C=C/C=C/c1ccc(N)cc1.[N-]=[N+]=N>>C=C/C=C/[C@]12C=CC(N)=C[C@H]1N=NN2  40.3 ± 1.0  10.5 ± 1.0
C=C/C=C/c1ccc(Cl)cc1.[N-]=[N+]=N>>C=C[C@H]1NN=N[C@@H]1c1ccc(Cl)cc1  22.0 ± 1.0  -18.4 ± 1.0
C=C/C=C/c1ccc(Cl)cc1.[N-]=[N+]=N>>Clc1ccc(/C=C/C2CN=NN2)cc1  23.1 ± 1.0  -20.6 ± 1.0
C=C/C=C/c1ccc(Cl)cc1.[N-]=[N+]=N>>C=C/C=C/C1=CC=C(Cl)[C@H]2NN=N[C@@H]12  32.3 ± 1.0  4.1 ± 1.0
C=C/C=C/c1ccc(Cl)cc1.[N-]=[N+]=N>>C=C/C=C/[C@]12C=CC(Cl)=C[C@H]1N=NN2  43.1 ± 1.0  11.5 ± 1.0
C=C/C=C/c1ccc(Cl)cc1.[N-]=[N+]=N>>C=C/C=C/[C@]12C=CC(Cl)=C[C@H]1N2.N#N  47.1 ± 1.0  -24.5 ± 1.1
C=C/C=C/c1ccc(Cl)cc1.[N-]=[N+]=N>>C=CC(Cc1ccc(Cl)cc1)N=[N+]=[N-]  53.0 ± 1.1  -12.1 ± 1.0
Br.C=C/C=C/CC(C)=O>>C/C=C\C(Br)CC(C)=O  20.7 ± 0.6  -19.0 ± 0.7
Br.C=C/C=C/CC(C)=O>>CC(=O)CC/C=C\CBr  25.3 ± 0.6  -17.1 ± 0.7
Br.C=C/C=C/CC(C)=O>>CC(=O)C/C=C/C(C)Br  26.1 ± 0.7  -19.5 ± 0.7
Br.C=C/C=C/CC(C)=O>>C/C=C/C(Br)CC(C)=O  29.0 ± 0.6  -19.6 ± 0.7
Br.C=C/C=C/CC(C)=O>>C=CCC(Br)CC(C)=O  34.2 ± 0.6  -17.2 ± 0.6
Br.C=C/C=C/CC(C)=O>>CC(=O)CC/C=C/CBr  34.5 ± 0.6  -17.9 ± 0.7
Br.C=C/C=C/CC(C)=O>>CC(=O)C/C=C/CCBr  40.5 ± 0.6  -17.5 ± 0.7
Br.C=C/C=C/CC#N>>N#CCC/C=C\CBr  24.8 ± 0.6  -17.0 ± 0.6
Br.C=C/C=C/CC#N>>C=C/C=C/CC(=N)Br  30.2 ± 0.6  -5.0 ± 0.6
Br.C=C/C=C/CC#N>>CC(Br)/C=C/CC#N  31.7 ± 0.6  -18.9 ± 0.6
Br.C=C/C=C/CC#N>>C/C=C/C(Br)CC#N  33.1 ± 0.6  -18.6 ± 0.6
Br.C=C/C=C/CC#N>>N#CCC/C=C/CBr  35.3 ± 0.6  -17.5 ± 0.6
Br.C=C/C=C/CC#N>>C=CCC(Br)CC#N  41.3 ± 0.6  -17.1 ± 0.6